Calculated reactions, lowest barriers found (electronic energies, gas phase; reactants and products apart; closed-shell steps only; from a machine-learned potential)

Start: C#C/C=C1\OC=C1S

| product | barrier (kJ/mol) | reaction energy (kJ/mol) | kind |
|---|---|---|---|
| C#CC=C=C(S)C=O | 119 ± 2 | -39 ± 2 | ring opening |
| C#C/C=C1\[O+]=CC1[S-] | 189 ± 2 | +187 ± 9 | [1,2] hydrogen shift |
| C#CCC1=[O+]C=C1[S-] | 256 ± 2 | +161 ± 9 | [1,4] hydrogen shift |
| SC1=COC=C2C=C12 | 310 ± 3 | +40 ± 2 |  |

* * *

Start: C/C=N\C1POCN1C

| product | barrier (kJ/mol) | reaction energy (kJ/mol) | kind |
|---|---|---|---|
| C/C=N\C1[P-]OC[NH+]1C | 205 ± 3 | +152 ± 3 | hydrogen shift |
| C=C/N=C\N(C)COP | 207 ± 3 | +57 ± 3 |  |
| CCN1C2N(C)COP21 | 281 ± 3 | -37 ± 3 |  |
| C=NCOP/C=N\CC | 305 ± 9 | +53 ± 3 |  |
| C/C=N\C(=P)N(C)CO | 326 ± 3 | +39 ± 3 |  |

* * *

Start: C=CC(=O)C(N=C)=C(C)C

| product | barrier (kJ/mol) | reaction energy (kJ/mol) | kind |
|---|---|---|---|
| C=C/C(O)=C(\N=C)C(=C)C | 125 ± 3 | +21 ± 3 | [1,5] hydrogen shift |
| C=CC(=O)/C(=N/C)C(=C)C | 153 ± 3 | +1 ± 3 | [1,5] hydrogen shift |
| C=CC(=O)C1=NCC1(C)C | 159 ± 3 | +2 ± 3 | ring closure (ring of 4) |
| C=CC(=O)[C@@]1(N=C)C[C@H]1C | 298 ± 3 | +34 ± 3 |  |

* * *

Start: C=NNPNC.CSC1(C)NN1

| product | barrier (kJ/mol) | reaction energy (kJ/mol) | kind |
|---|---|---|---|
| CNPNNCN1NC1(C)SC | 209 ± 4 | -42 ± 4 | addition |

* * *

Start: CC1=C2CC2N=NC1

| product | barrier (kJ/mol) | reaction energy (kJ/mol) | kind |
|---|---|---|---|
| C=C(C)C1=CC1.N#N | 41 ± 2 | -159 ± 2 | retro-[4+2] cycloaddition |
| C=C1C=NN2CC12C | 96 ± 3 | -106 ± 2 | [3,3] sigmatropic shift |
| C=C1[C@@H]2N=NC[C@]12C | 100 ± 9 | -51 ± 2 | [1,3] shift of a group |
| C=N/N=C/CC#CC | 194 ± 2 | -29 ± 2 |  |
| C[C@@H]1C=NN2[C@@H]3C[C@@]132 | 237 ± 2 | +37 ± 2 |  |

* * *

Start: O=C1C=C=CON1

| product | barrier (kJ/mol) | reaction energy (kJ/mol) | kind |
|---|---|---|---|
| O=CC1=CC(=O)N1 | 70 ± 9 | -245 ± 2 | [1,3] shift of a group |
| C#CC=O.N=C=O | 79 ± 9 | -208 ± 2 | retro-[4+2] cycloaddition |

* * *

Start: CCC[C@@H](C)[C@]1(C)CO1

| product | barrier (kJ/mol) | reaction energy (kJ/mol) | kind |
|---|---|---|---|
| C=C(CO)C(C)CCC | 247 ± 2 | -28 ± 2 |  |
| CCC[C@@H](C)[C@@H](C)C=O | 249 ± 8 | -75 ± 2 |  |
| CCC/C(C)=C(\C)CO | 257 ± 2 | -35 ± 2 |  |

* * *

Start: C/C(F)=C/N.CSC(O)CO

| product | barrier (kJ/mol) | reaction energy (kJ/mol) | kind |
|---|---|---|---|
| CS[C@@H](CO)O[C@@H](N)[C@@H](C)F | 175 ± 3 | -63 ± 3 | addition |
| CS[C@@H](O)CO[C@H](N)[C@H](C)F | 179 ± 3 | -64 ± 3 | addition |